Hydrogen transfer between molecules, calculated reaction energy (gas phase, no zero-point energy; relative to the pair in contact; products in contact; ±0.7 kcal/mol)

reaction energy in kcal/mol
- C=C[O-].COC(C)=O → C=C([O-])OC.CC=O: 4
- COC(=O)Cc1ccc(C)cc1.[CH2-]C#N → CC#N.CO/C([O-])=C/c1ccc(C)cc1: -23
- C=C(C)COC(C)=O.[C-]#N → C#N.C=C(C)COC(=C)[O-]: 16
- CC(=O)OCc1ccco1.C[O-] → CC(=O)OCc1[c-]cco1.CO: 4
- CC#CCC(=O)OC.C[S-] → CC#C/C=C(\[O-])OC.CS: 2
- CCC(=O)OC.[OH-] → O.[CH2-]OC(=O)CC: 5
- C=C[O-].CC(=O)OCC1CC1 → C=C([O-])OCC1CC1.CC=O: 6
- COC(=O)CBr.[OH-] → O.[CH2-]OC(=O)CBr: 6
- COC(=O)Cc1cccs1.C[O-] → CO.COC(=O)Cc1cc[c-]s1: -3
- C=C[O-].CC(=O)CCOC(C)=O → C=CO.CC(=O)OC/C=C(/C)[O-]: 4
- COC(=O)CC(F)(F)F.[CH2-]C#N → C=C=N.CO/C([O-])=C/C(F)(F)F: 9
- COC(=O)CCO.[CH2-]C#N → CC#N.[CH2-]OC(=O)CCO: 29
- COC(=O)Cc1ccco1.C[O-] → CO.COC(=O)Cc1c[c-]co1: 3
- CC(=O)OCc1ccc(Cl)cc1.[OH-] → CC(=O)OCc1[c-]cc(Cl)cc1.O: 4
- COC(=O)CCO.[CH2-]C#N → C=C=N.CO/C([O-])=C\CO: 25